Isomers by computed energy, kcal/mol (electronic energies, gas phase; best shapes found; from a machine-learned potential, ±0.6 kcal/mol)

| isomer | energy |
|---|---|
| C/C=C(/C)CC[Si](C)(C)O | 0 |
| CC/C(=C\C[SiH](C)C)CO | 44 |
| C=C(CC[SiH](C)C)C(C)O | 44 |
| C/C=C(/CO)CC[SiH](C)C | 46 |

| isomer | energy |
|---|---|
| C=C(OC)[C@@H]1C[C@H](Cl)C1 | 0 |
| CO[C@@H](C)C1=C[C@H](Cl)C1 | 8 |
| CO[C@H]1C[C@@]1(C)/C=C/Cl | 10 |
| COCCC1=CC(Cl)C1 | 10 |
| CO[C@H]1C[C@@]12C[C@H](Cl)C2 | 15 |

| isomer | energy |
|---|---|
| COC(=O)CN(C)B(C)C | 0 |
| C=[N+](CC(=O)OC)[BH-](C)C | 36 |
| C=[N+]1CC(O)(OC)[B-]1(C)C | 51 |

| isomer | energy |
|---|---|
| CN1C=CCC(=O)C1 | 0 |
| CN1CC(=O)[C@H]2C[C@H]21 | 12 |
| CN1CC(O)=C2CC21 | 59 |